Calculated reactions, lowest barriers found (gas phase, electronic energies; products apart; closed-shell steps only)

reaction, reaction energy, barrier (kJ/mol)
C#CC(=C=O)CNCC>>C=C=C=C=O.C=NCC,+105 ± 3,190 ± 3
C#CC(=C=O)CNCC>>C=C=C1CNC(C)C1=O,-101 ± 3,247 ± 9
C#CC(=C=O)CNCC>>C=C1C(=O)/C1=C\NCC,+26 ± 3,269 ± 3
C#CC(=C=O)CNCC>>C#CC1(C=O)CN1CC,+54 ± 3,273 ± 9
C#CC(=C=O)CNCC>>C=C1C(=O)/C1=C/NCC,+33 ± 3,305 ± 9
C#CC(=C=O)CNCC>>O=C1C2=C1CNCCC2,-47 ± 3,310 ± 3
C#CC(=C=O)CNCC>>C=C1C(=C=O)CNC1C,-132 ± 3,351 ± 9
C=C(O)C(C)(N)F>>C=C([O-])C(C)=[NH2+].F,+120 ± 2,93 ± 2
C=C(O)C(C)(N)F>>C=C(O)C(C)=N.F,+38 ± 2,99 ± 2
C=C(O)C(C)(N)F>>C[C@]1(O)N[C@]1(C)F,+62 ± 2,284 ± 2
C=C(O)C(C)(N)F>>CC(=N)C(C)=O.F,+16 ± 2,304 ± 2
COC[C@]12C[C@H](C)C1=CN2S>>COCC1=C(/C=N/S)C(C)C1,-165 ± 3,60 ± 3
COC[C@]12C[C@H](C)C1=CN2S>>C=C(COC)N(S)C=C=CC,-72 ± 3,233 ± 4
COC[C@]12C[C@H](C)C1=CN2S>>C#C/C(COC)=N/S.C=CC,+2 ± 3,323 ± 3
CCC(C)=C=C[SiH](C)N>>C#CC(C)CC.C[SiH]=N,+241 ± 3,242 ± 3
CCC(C)=C=C[SiH](C)N>>C=C.CC#CC[SiH](C)N,+118 ± 3,248 ± 3
CCC(C)=C=C[SiH](C)N>>C[SiH](N)/C=C\C1(C)CC1,+10 ± 3,250 ± 9
CCC(C)=C=C[SiH](C)N>>C=C=C(C)CC.C[SiH]=N,+231 ± 3,318 ± 3
CCC(C)=C=C[SiH](C)N>>CC1=C[C@H]([Si@H](C)N)CC1,-96 ± 3,447 ± 3